Calculated reactions (electronic energies, gas phase; reactants and products apart; closed-shell steps only; machine-learned potential)

CO/C=C/[C:1](C[OH:3])=[O:2] → CO/C=C/[C:1]1([OH:2])C[O:3]1 (rearrangement): broken O3–H4; formed C1–O3, O2–H4; reaction energy 24.4 ± 0.3 kcal/mol, Ea = 53.6 ± 0.3 kcal/mol

CO/C=[CH:1]/[C:2](=O)[CH2:3][OH:4] → COC=[CH2:1].[CH2:3]=[O:4].[O+]#[C-:2] (fragmentation): broken C1–C2, C2–C3, O4–H5; formed C1–H5; reaction energy 30.7 ± 0.3 kcal/mol, Ea = 68.7 ± 0.4 kcal/mol

OCC(/C=[CH:1]/O[CH3:3])=[O:2] → OC/C(=C/[CH:1]1O[CH2:3]1)[OH:2] (rearrangement): broken C3–H4; formed C1–C3, O2–H4; reaction energy 16.3 ± 0.3 kcal/mol, Ea = 69.4 ± 0.3 kcal/mol

CO/C=C/C(=[O:1])[CH2:2]O → CO/C=C/C([OH:1])=[CH:2]\O ([1,3] hydrogen shift): broken C2–H3; formed O1–H3; reaction energy 15.6 ± 0.3 kcal/mol, Ea = 69.7 ± 0.3 kcal/mol

CO/C=[CH:1]/C(CO)=[O:2] → COC=[C:1]=C(CO)[OH:2] ([1,3] hydrogen shift): broken C1–H3; formed O2–H3; reaction energy 30.6 ± 0.3 kcal/mol, Ea = 73.3 ± 0.3 kcal/mol

CO/[CH:1]=[CH:2]/C(=O)C[OH:3] → CO[CH2:1][CH:2]1C(=O)C[O:3]1 (rearrangement): broken O3–H4; formed C1–H4, C2–O3; reaction energy 19.8 ± 0.3 kcal/mol, Ea = 87.0 ± 0.3 kcal/mol

C[C:1](O)(C#[N:2])[C:3](=O)[OH:4] → C[C:1](O)=C=[NH:2].O=[C:3]=[O:4] (loss of carbon dioxide): broken C1–C3, O4–H5; formed N2–H5; reaction energy 21.7 ± 0.6 kcal/mol, Ea = 49.9 ± 0.6 kcal/mol

CC(C#N)([OH:1])[C:2](O)=[O:3] → CC1(C#N)[O:1][C:2]1(O)[OH:3] (rearrangement): broken O1–H4; formed O1–C2, O3–H4; reaction energy 28.0 ± 0.6 kcal/mol, Ea = 52.7 ± 0.6 kcal/mol

C[C:1](C(=O)O)([OH:2])[C:3]#[N:4] → C[C:1](C(=O)O)=[O:2].[C-:3]#[NH+:4] (fragmentation): broken C1–C3, O2–H5; formed N4–H5; reaction energy 28.9 ± 0.6 kcal/mol, Ea = 66.9 ± 0.6 kcal/mol

C[C:1](O)(C#N)[C:2](=O)[OH:3] → C[CH:1](O)C#N.O=[C:2]=[O:3] (loss of carbon dioxide): broken C1–C2, O3–H4; formed C1–H4; reaction energy -7.0 ± 0.6 kcal/mol, Ea = 81.0 ± 0.6 kcal/mol

C/[N:1]=C1\OC[CH:2]([CH3:3])[O:4]1 → C[NH:1]C(OC[CH:2]=[CH2:3])=[O:4] (rearrangement): broken C2–O4, C3–H5; formed N1–H5; reaction energy -9.2 ± 0.6 kcal/mol, Ea = 60.5 ± 0.6 kcal/mol

C/N=[C:1]1\[O:2][CH2:3][CH:4](C)[O:5]1 → CN=[C:1]=[O:2].C[C:4]([CH3:3])=[O:5] (loss of acetone): broken C1–O5, O2–C3, C4–H6; formed C3–H6; reaction energy -4.7 ± 0.6 kcal/mol, Ea = 81.0 ± 0.6 kcal/mol

C/N=[C:1]1/OC(C)[CH2:3][O:2]1 → C/N=[CH:1]/OC(C)[CH:3]=[O:2] (rearrangement): broken C1–O2, C3–H4; formed C1–H4; reaction energy 8.5 ± 0.6 kcal/mol, Ea = 86.6 ± 0.6 kcal/mol

CC(=O)/[CH:2]=[CH:1]\C1CCC1.C[NH2:3] → CC(=O)[CH2:2][CH:1](C1CCC1)[NH:3]C (addition): broken N3–H4; formed C1–N3, C2–H4; reaction energy -19.5 ± 0.8 kcal/mol, Ea = 40.1 ± 0.8 kcal/mol